Lowest calculated barriers found (electronic energies, gas phase; relative to separate molecules)

{
  "reactant": "C=CO.C=CSC",
  "reactions_kcal_mol": [
    {
      "product": "CSC(C)CC=O",
      "barrier": 28,
      "reaction_energy": -32,
      "error": 1,
      "type": "addition"
    },
    {
      "product": "CSCCCC=O",
      "barrier": 29,
      "reaction_energy": -30,
      "error": 1,
      "type": "addition"
    },
    {
      "product": "C=COC(C)SC",
      "barrier": 41,
      "reaction_energy": -16,
      "error": 1,
      "type": "addition"
    }
  ]
}
{
  "reactant": "C=CC(=O)O.C=CO",
  "reactions_kcal_mol": [
    {
      "product": "O=CCCCC(=O)O",
      "barrier": 22,
      "reaction_energy": -34,
      "error": 1,
      "type": "addition"
    },
    {
      "product": "OC1=CCCC(O)O1",
      "barrier": 25,
      "reaction_energy": -16,
      "error": 1,
      "type": "[4+2] cycloaddition"
    },
    {
      "product": "C=CC(O)(O)CC=O",
      "barrier": 26,
      "reaction_energy": -7,
      "error": 1,
      "type": "addition"
    },
    {
      "product": "CC(CC=O)C(=O)O",
      "barrier": 28,
      "reaction_energy": -33,
      "error": 1,
      "type": "addition"
    },
    {
      "product": "OC1=CCC(O)CO1",
      "barrier": 36,
      "reaction_energy": -10,
      "error": 1,
      "type": "[4+2] cycloaddition"
    },
    {
      "product": "C=COCCC(=O)O",
      "barrier": 47,
      "reaction_energy": -16,
      "error": 1,
      "type": "addition"
    }
  ]
}
{
  "reactant": "C=CCC=C.C=CO",
  "reactions_kcal_mol": [
    {
      "product": "C=CCCCCC=O",
      "barrier": 29,
      "reaction_energy": -33,
      "error": 1,
      "type": "addition"
    },
    {
      "product": "C=C/C=C/CC(C)O",
      "barrier": 36,
      "reaction_energy": -29,
      "error": 1,
      "type": "addition"
    },
    {
      "product": "C=C/C=C\\CCCO",
      "barrier": 39,
      "reaction_energy": -25,
      "error": 2,
      "type": "addition"
    },
    {
      "product": "C=CCC(C)OC=C",
      "barrier": 49,
      "reaction_energy": -18,
      "error": 1,
      "type": "addition"
    }
  ]
}
{
  "reactant": "C=C.C=CO",
  "reactions_kcal_mol": [
    {
      "product": "CCCC=O",
      "barrier": 27,
      "reaction_energy": -35,
      "error": 1,
      "type": "addition"
    },
    {
      "product": "C=COCC",
      "barrier": 52,
      "reaction_energy": -19,
      "error": 1,
      "type": "addition"
    },
    {
      "product": "C=CCCO",
      "barrier": 65,
      "reaction_energy": -23,
      "error": 1
    }
  ]
}